Computed reactant, transition state and product (gas phase, no zero-point energy; ±4 kJ/mol)

CC1NC[S+]([B-]2(C=N)COC2)P1 → CC1NCS[B-]2(C=N)C[O+](C2)P1 ([1,4] shift of a group)

Reactant (Å):
C 0.026 2.583 -2.469
C 0.226 1.573 -1.356
N 1.635 1.304 -1.139
C 1.861 0.262 -0.205
S 0.611 -1.153 -0.464
P -0.671 -0.042 -1.743
H 0.509 3.524 -2.212
H 0.456 2.218 -3.403
H -1.034 2.770 -2.634
H -0.211 1.938 -0.425
H 2.080 1.095 -2.025
H 2.857 -0.157 -0.304
H 1.669 0.581 0.815
H 0.141 -0.291 -2.885
N 0.041 -3.423 2.627
C 0.460 -2.304 2.157
B -0.378 -1.273 1.286
C -1.945 -1.381 0.894
O -2.033 0.082 0.937
C -0.833 0.210 1.755
H -0.925 -3.572 2.329
H 1.495 -2.066 2.433
H -2.292 -1.760 -0.069
H -2.574 -1.806 1.684
H -1.110 0.246 2.815
H -0.299 1.135 1.522

Transition state (Å), 166 kJ/mol above it:
C -0.135 2.732 -2.299
C 0.109 1.738 -1.161
N 1.503 1.346 -1.172
C 1.894 0.322 -0.232
S 0.946 -1.246 -0.379
P -1.169 0.401 -1.441
H 0.582 3.547 -2.214
H 0.006 2.254 -3.271
H -1.143 3.138 -2.263
H -0.116 2.229 -0.214
H 1.756 1.061 -2.110
H 2.940 0.085 -0.406
H 1.791 0.692 0.786
H -0.327 -0.253 -2.388
N -0.036 -3.471 2.799
C 0.489 -2.398 2.326
B -0.126 -1.440 1.224
C -1.614 -1.647 0.575
O -1.673 -0.139 0.391
C -0.707 0.044 1.535
H -0.938 -3.637 2.347
H 1.467 -2.152 2.754
H -1.798 -2.137 -0.380
H -2.421 -1.863 1.275
H -1.348 0.101 2.416
H -0.172 0.982 1.423

Product (Å), at 93 kJ/mol:
C -0.196 2.758 -2.246
C 0.061 1.783 -1.089
N 1.378 1.225 -1.257
C 1.975 0.406 -0.222
S 1.470 -1.347 -0.115
P -1.494 0.715 -1.160
H 0.646 3.443 -2.314
H -0.272 2.226 -3.198
H -1.115 3.322 -2.101
H 0.032 2.348 -0.155
H 1.448 0.750 -2.149
H 3.042 0.365 -0.426
H 1.851 0.899 0.741
H -0.874 -0.314 -1.904
N -0.246 -3.483 2.764
C 0.394 -2.447 2.354
B 0.019 -1.471 1.153
C -1.384 -1.702 0.345
O -1.593 -0.170 0.332
C -0.609 -0.007 1.503
H -1.078 -3.626 2.186
H 1.310 -2.235 2.915
H -1.399 -2.052 -0.684
H -2.256 -2.066 0.888
H -1.262 0.038 2.371
H -0.087 0.936 1.390

Bond lengths, start to saddle to product (Å; atoms in order): S5-P6 2.12, 2.88, 3.76; P6-O19 3.01, 1.98, 1.74